Easiest reactions found, calculated (electronic energies, gas phase; reactants and products apart; closed-shell steps only; machine-learned potential)

CSC(ON)SC(=O)O
- CSC(ON)OC(O)=S: barrier 34 ± 1 kcal/mol, ΔE = +13 ± 1 kcal/mol
- CSC(S)ON.O=C=O: barrier 40 ± 1 kcal/mol, ΔE = -5 ± 1 kcal/mol
- CSC1ONC(=O)S1.O: barrier 53 ± 1 kcal/mol, ΔE = +6 ± 1 kcal/mol

C=C1CCC(C)SN1
- CC1CCC(=N)CS1: barrier 51 ± 2 kcal/mol, ΔE = -17 ± 1 kcal/mol
- CC(=N)CCC(C)=S: barrier 51 ± 1 kcal/mol, ΔE = -4 ± 1 kcal/mol
- CC1=NSC(C)CC1: barrier 56 ± 1 kcal/mol, ΔE = -11 ± 1 kcal/mol
- CCC(=N)CCC=S: barrier 94 ± 1 kcal/mol, ΔE = +4 ± 1 kcal/mol

C/C=N/[C@]1(C)[C@H](C)CN1C
- C/C=N/C(C)=N/C.C=CC: barrier 69 ± 2 kcal/mol, ΔE = +15 ± 1 kcal/mol

C=C(CCl)SC.CCC#CCO
- CC=C=C(CO)CC(CCl)SC: barrier 30 ± 1 kcal/mol, ΔE = -25 ± 1 kcal/mol
- CCC#CCOCC(CCl)SC: barrier 54 ± 1 kcal/mol, ΔE = -13 ± 1 kcal/mol

CC1=CCC1Cl.SC[C-]1C2O[S+]12
- C[C@H]1[C@H](SC[C-]2C3O[S+]23)C[C@H]1Cl: barrier 44 ± 1 kcal/mol, ΔE = -27 ± 1 kcal/mol
- C[C@]1(SC[C-]2C3O[S+]23)CC[C@H]1Cl: barrier 47 ± 2 kcal/mol, ΔE = -25 ± 1 kcal/mol

C=COC(F)=S.CCC1=C(S)C1
- C=CO[C@](F)(S)[C@]1(CC)CC1=S: barrier 25 ± 1 kcal/mol, ΔE = -25 ± 1 kcal/mol
- CC[C@]1([C@H](C)OC(F)=S)CC1=S: barrier 30 ± 1 kcal/mol, ΔE = -44 ± 1 kcal/mol
- CCC1(CCOC(F)=S)CC1=S: barrier 33 ± 1 kcal/mol, ΔE = -42 ± 1 kcal/mol
- C=CO[C@H](F)S[C@@]1(S)C=C1CC: barrier 33 ± 1 kcal/mol, ΔE = -9 ± 1 kcal/mol
- C=COC(F)(S)SC1=C(CC)C1: barrier 35 ± 1 kcal/mol, ΔE = -6 ± 1 kcal/mol
- C=CO[C@H](F)S[C@@]1(S)C/C1=C\C: barrier 37 ± 1 kcal/mol, ΔE = -20 ± 1 kcal/mol

C=C1CPCCC1C
- C=C(C)C(C)CC=P: barrier 56 ± 1 kcal/mol, ΔE = +24 ± 1 kcal/mol
- C[C@]12CPCC[C@H]1C2: barrier 88 ± 2 kcal/mol, ΔE = +10 ± 1 kcal/mol

CO[C@H](C)[C@@](C)(O)SC
- COC(C)C(C)=O.CS: barrier 48 ± 1 kcal/mol, ΔE = +12 ± 1 kcal/mol
- C=C(SC)C(C)OC.O: barrier 71 ± 1 kcal/mol, ΔE = +18 ± 1 kcal/mol
- CO/C(C)=C(/C)SC.O: barrier 72 ± 1 kcal/mol, ΔE = +16 ± 1 kcal/mol
- CO[C@@](C)(O)[C@H](C)SC: barrier 72 ± 1 kcal/mol, ΔE = -7 ± 1 kcal/mol
- C=CC(C)(O)SC.CO: barrier 73 ± 1 kcal/mol, ΔE = +21 ± 1 kcal/mol